Computed reactions and their energies (gas phase, electronic energies; products apart; closed-shell steps only; from a machine-learned potential, ±3 kJ/mol)

Start: COC(C)(C)[C@@H](O)[C@@H](C)N

| product | reaction energy (kJ/mol) | kind |
|---|---|---|
| C=CC(O)C(C)(C)OC.N | 71 | loss of ammonia |
| COC(C)(C)/C=C(\C)N.O | 38 | loss of water |
| CCN.COC(C)(C)C=O | 69 |  |
| C=C(C)OC.CC(N)[CH-][OH2+] | 399 |  |